Calculated reaction path (gas phase, no zero-point energy; ±0.03 eV)

NC(CO)OP(=O)(O)O → NC1COP(O)(O)(O)O1

Start (Å)
O 0.235 1.763 0.693
C 1.153 0.694 0.833
C 0.567 -0.666 0.481
O -0.055 -0.577 -0.822
P -1.463 0.131 -0.962
O -2.176 0.211 0.316
O -2.193 -0.656 -2.109
O -1.195 1.474 -1.727
N 1.553 -1.689 0.429
H -0.581 1.529 1.154
H 1.545 0.644 1.852
H 1.979 0.907 0.153
H -0.211 -0.941 1.194
H -2.784 -1.322 -1.751
H -0.608 2.019 -1.182
H 2.482 -1.353 0.232
H 1.554 -2.289 1.235

Saddle point (Å), 1.07 eV above the start
O 0.008 1.566 0.560
C 1.057 0.700 0.800
C 0.626 -0.742 0.561
O -0.186 -0.742 -0.692
P -1.326 0.294 -0.908
O -2.127 0.580 0.375
O -2.288 -0.425 -1.914
O -0.957 1.524 -1.781
N 1.684 -1.648 0.395
H -1.327 1.103 0.854
H 1.433 0.758 1.829
H 1.906 0.903 0.128
H -0.070 -1.078 1.329
H -2.517 -1.317 -1.645
H -0.391 2.060 -1.184
H 2.590 -1.225 0.293
H 1.688 -2.434 1.017

Product (Å), +0.45 eV from the start
O -0.148 1.260 0.554
C 1.042 0.549 0.746
C 0.667 -0.911 0.593
O -0.371 -0.878 -0.408
P -1.180 0.495 -0.639
O -2.425 0.834 0.299
O -2.102 -0.199 -1.773
O -0.744 1.597 -1.705
N 1.725 -1.754 0.177
H -2.109 1.274 1.092
H 1.452 0.762 1.731
H 1.791 0.806 -0.016
H 0.206 -1.298 1.501
H -2.276 -1.116 -1.563
H -0.207 2.258 -1.261
H 2.565 -1.274 -0.099
H 1.917 -2.527 0.786

Changing bonds at start, saddle and product (Å; atoms numbered as listed): O1–H10 0.97, 1.44, 2.03; O1–P5 2.88, 2.36, 1.75; O6–H10 2.23, 1.07, 0.96